Loss of hydrogen sulfide: 12 computed examples (gas phase, no zero-point energy; products apart; closed-shell steps only; from a machine-learned potential)

(reaction energy; kcal/mol)
- C[C@@]1(O)C[C@@H](C=N)C[C@@H]1S → C[C@]1(O)C=C[C@H](C=N)C1.S: +22.6 ± 0.7
- CCC1C=C1P(S)S → CCC1C=C1P=S.S: +25.0 ± 0.6
- N[C@@H]1O[C@H](F)CC[C@@H]1S → N[C@H]1C=CC[C@@H](F)O1.S: +23.2 ± 0.6
- CC1(C)CSC(S)N1 → CC1(C)CSC=N1.S: +7.7 ± 0.6
- CN/C=C(/C)CS → C=C(C)/C=N/C.S: +12.2 ± 0.5
- N[C@@H]1O[C@H](F)CC[C@@H]1S → N=C1CCCC(F)O1.S: +13.5 ± 0.6
- CN(C)CB(CF)C([SiH3])CS → C=C([SiH3])B(CF)CN(C)C.S: +20.8 ± 0.8
- C/C=C/[C@@H](C=N)[C@@](C)(S)CC → C/C=C(/C)C(C=N)/C=C/C.S: +20.7 ± 0.8
- CC(=C(S)S)C(C)C → CC(=C=S)C(C)C.S: +20.3 ± 0.6
- CC#C[C@@H](S)[C@](N)(S)[SiH2]N=O → CC#CC(S)/C(N)=[SiH]/N=O.S: +31.0 ± 2.2
- C[C@@H](F)O[C@@H](C)S → C=COC(C)F.S: +23.7 ± 0.5
- NC1(S)CC=C1C=O → N=C1CC=C1C=O.S: +14.7 ± 0.6